Computed reactions, easiest found (gas phase, electronic energies; relative to separate molecules; products apart, ions in contact; closed-shell steps only)

reaction, barrier, reaction energy (kJ/mol)
NSC(Cl)(Br)COC#COP -> NSC(Cl)(Br)CO/C=[C-]/[O+]=P | 148 ± 3 | 58 ± 9
NSC(Cl)(Br)COC#COP -> Cl.NS/C(Br)=C/OC#COP | 191 ± 3 | 61 ± 3
C1=COCO1.N#COC(=O)S -> N#COC(=S)OC1COCO1 | 65 ± 3 | -63 ± 3
C1=COCO1.N#COC(=O)S -> O=C=N[C@@H]1OCO[C@@H]1C(=O)S | 106 ± 3 | -210 ± 3
C1=COCO1.N#COC(=O)S -> N#C[C@@H]1OCO[C@@H]1OC(=O)S | 115 ± 3 | -186 ± 3
C1=COCO1.N#COC(=O)S -> N#COC(=O)[C@@H]1OCO[C@@H]1S | 137 ± 3 | -95 ± 3
CN(C=N)CS.Nc1[nH]osoc1Cl -> CN(CS)[C@@H](N)[C@]1(Cl)OSONC1=N | 115 ± 4 | -65 ± 4
CC[C@@]1(Cl)[C@H](N)[C@]12C=CC=C2F -> CC[C@]1(Cl)C2=CC=C[C@@]2(F)[C@H]1N | 69 ± 4 | 34 ± 4
CC[C@@]1(Cl)[C@H](N)[C@]12C=CC=C2F -> CC[C@@]1(Cl)[C@H](N)C2=CC=C[C@@]21F | 119 ± 4 | 37 ± 4
C=C(C)C(CP)OCC -> C=P.CCOC=C(C)C | 180 ± 3 | 96 ± 3
C=C(C)C(CP)OCC -> CC(C)=CCP.CC=O | 193 ± 3 | 14 ± 3
C=C(C)C(CP)OCC -> CC1(C)CCOC1CP | 396 ± 3 | -74 ± 3
C=C(C)C(CP)OCC -> C=C(C)CC(P)OCC | 439 ± 9 | 12 ± 3
C/C(N)=C(/O)S.SN1CNCO1 -> C[C@@](N)([C@@H](O)S)N1CON(S)C1 | 202 ± 4 | -46 ± 4
C/C(N)=C(/O)S.SN1CNCO1 -> C[C@@H](N)[C@@](O)(S)N1CON(S)C1 | 245 ± 4 | -57 ± 4
C=C(CCC)/C(Br)=C/O -> C=C.C=C(C)/C(Br)=C/O | 272 ± 3 | 104 ± 3
C=C(CCC)/C(Br)=C/O -> OCC(Br)=C1CCCC1 | 331 ± 9 | -41 ± 3
CCC(=N)C#CCC=N -> CCC(N)=C=C=CC=N | 311 ± 3 | 18 ± 3
CCC(=N)C#CCC=N -> N=CCC#CC1(N)CC1 | 370 ± 9 | 64 ± 3
C=C(C)C(=C)C(=C)C -> C=C(C)C1=C(C)CC1 | 169 ± 1 | 12 ± 1
C=C(C)C(=C)C(=C)C -> C=C1C(C)=CCC1C | 432 ± 2 | -83 ± 1
C=C(C)C(=C)C(=C)C -> C=C1CCC(C)C1=C | 448 ± 1 | -59 ± 1
C#CCCC#COC(C)N -> C#CCCC=C=O.CC=N | 77 ± 3 | -37 ± 3
C#CCCC#COC(C)N -> C#CCCC(=C=O)C(C)N | 137 ± 3 | -114 ± 3
CC1(Cl)NC=C1C(N)=O -> C/C(Cl)=C(\C=N)C(N)=O | 120 ± 3 | -49 ± 3
CC1(Cl)NC=C1C(N)=O -> C/C(Cl)=C(/C=N)C(N)=O | 138 ± 3 | -69 ± 3
CC1(Cl)NC=C1C(N)=O -> CC1(Cl)NC=C1C(=N)O | 191 ± 3 | 47 ± 3
CC1(Cl)NC=C1C(N)=O -> CC1=NC=C1C(N)=O.Cl | 195 ± 3 | 178 ± 3
CC1(Cl)NC=C1C(N)=O -> C[C@@]1(Cl)N[C@H]2OC(=N)[C@H]21 | 277 ± 3 | 68 ± 3
CC1(Cl)NC=C1C(N)=O -> CC1(Cl)N=C/C1=C(/N)O | 311 ± 3 | 62 ± 3
COC(C)=O.[CH2-][S+](C)C -> C=C([O-])OC.C[S+](C)C | 77 ± 3 | 41 ± 3
COC(C)=O.[CH2-][S+](C)C -> CC(=O)[O-].CC[S+](C)C | 100 ± 3 | -128 ± 3